Loss of methanol, calculated barrier and reaction energy (gas phase, electronic energies; products apart; closed-shell steps only)

(barrier, reaction energy; kJ/mol)
C=CC#C/C=C(\O)OC>>C=CC#CC=C=O.CO  200 ± 2  85 ± 2
CCC(SN)N(C)OC>>C=NC(CC)SN.CO  248 ± 3  -70 ± 3
C/C=C/C(C)(S)CO>>C/C=C/C(C)=S.CO  351 ± 2  79 ± 2
CCC(OC)P(O)F>>C/C=C/P(O)F.CO  276 ± 2  66 ± 2
CCSC(=N)OC>>CCSC#N.CO  268 ± 2  62 ± 2
COCC(CN)CN>>C=C(CN)CN.CO  309 ± 2  67 ± 2
CC/C(=N\C)C(O)(F)OC>>CC/C(=N\C)C(=O)F.CO  214 ± 3  60 ± 3
CC(F)C(=N)CO>>CC(F)C#N.CO  421 ± 9  67 ± 2
CCC(O)(CF)OC>>CCC(=O)CF.CO  180 ± 2  47 ± 2
COC(C)[SiH2]CS>>C=C[SiH2]CS.CO  273 ± 2  56 ± 2